Calculated reactions, lowest barriers found (gas phase, electronic energies; products apart; closed-shell steps only; from a machine-learned potential)

{
  "reactant": "NC1(F)CCOCO1",
  "reactions_kcal_mol": [
    {
      "product": "F.N=C1CCOCO1",
      "barrier": 35.9,
      "reaction_energy": 15.8,
      "error": 0.6,
      "type": "loss of hydrogen fluoride"
    },
    {
      "product": "N=C(F)CCOCO",
      "barrier": 59.6,
      "reaction_energy": 12.4,
      "error": 0.6
    },
    {
      "product": "C=CC(N)(F)OCO",
      "barrier": 83.9,
      "reaction_energy": 15.4,
      "error": 0.6
    },
    {
      "product": "CCOCOC(=N)F",
      "barrier": 106.3,
      "reaction_energy": 17.5,
      "error": 0.6
    }
  ]
}

{
  "reactant": "N[C@@](O)(Cl)[C@H]1NO1",
  "reactions_kcal_mol": [
    {
      "product": "Cl.NC(=O)C1NO1",
      "barrier": 12.6,
      "reaction_energy": -3.4,
      "error": 0.5,
      "type": "loss of hydrogen chloride"
    },
    {
      "product": "Cl.N=C(O)C1NO1",
      "barrier": 16.5,
      "reaction_energy": 9.9,
      "error": 0.5,
      "type": "loss of hydrogen chloride"
    },
    {
      "product": "N[C@]1(O)O[C@@H]1NCl",
      "barrier": 27.9,
      "reaction_energy": -6.8,
      "error": 0.5
    },
    {
      "product": "N[C@]1(O)ON[C@@H]1Cl",
      "barrier": 35.5,
      "reaction_energy": -3.8,
      "error": 0.5
    },
    {
      "product": "[NH3+][C@@]([O-])(Cl)[C@H]1NO1",
      "barrier": 35.6,
      "reaction_energy": 12.1,
      "error": 0.5,
      "type": "[1,3] hydrogen shift"
    },
    {
      "product": "N=CO.NC(=O)Cl",
      "barrier": 38.8,
      "reaction_energy": -56.5,
      "error": 2.1
    },
    {
      "product": "N.O=C(Cl)C1NO1",
      "barrier": 40.6,
      "reaction_energy": 11.6,
      "error": 0.5,
      "type": "loss of ammonia"
    }
  ]
}

{
  "reactant": "C[C@@H]1C[C@H]2[C@@H](Cl)[C@@]12C",
  "reactions_kcal_mol": [
    {
      "product": "C[C@@H]1CC=C[C@@]1(C)Cl",
      "barrier": 20.8,
      "reaction_energy": -28.9,
      "error": 0.6
    },
    {
      "product": "C=C1[C@H](C)CC[C@H]1Cl",
      "barrier": 63.6,
      "reaction_energy": -25.8,
      "error": 2.1
    },
    {
      "product": "CC1=C(CCl)CC1C",
      "barrier": 70.5,
      "reaction_energy": -7.0,
      "error": 0.6
    }
  ]
}

{
  "reactant": "C=CN[C@@H](N=C)[C@@H](C)[SiH3]",
  "reactions_kcal_mol": [
    {
      "product": "CC([SiH3])/C=N/CCC=N",
      "barrier": 27.5,
      "reaction_energy": -9.2,
      "error": 0.6,
      "type": "[3,3] sigmatropic shift"
    },
    {
      "product": "CC([SiH3])/C=N\\CCC=N",
      "barrier": 43.2,
      "reaction_energy": -5.7,
      "error": 0.7,
      "type": "[3,3] sigmatropic shift"
    },
    {
      "product": "C=N/C=C(/C)[SiH3].CC=N",
      "barrier": 52.1,
      "reaction_energy": 11.7,
      "error": 0.6
    },
    {
      "product": "C/N=C/C(C)[SiH3].C=C=N",
      "barrier": 56.6,
      "reaction_energy": 19.9,
      "error": 0.6
    }
  ]
}

{
  "reactant": "C#CC1C=C(O)CC1=C",
  "reactions_kcal_mol": [
    {
      "product": "C=C1C=C(O)[C@@H]2C(=C)[C@H]12",
      "barrier": 57.1,
      "reaction_energy": -1.4,
      "error": 0.4
    },
    {
      "product": "OC1=CC2=C(CC=C2)C1",
      "barrier": 61.4,
      "reaction_energy": -32.5,
      "error": 0.4
    },
    {
      "product": "C#C[C@@]12C=C(O)C[C@@H]1C2",
      "barrier": 61.7,
      "reaction_energy": 3.7,
      "error": 2.0
    },
    {
      "product": "C#CC(C=C=O)C(=C)C",
      "barrier": 86.0,
      "reaction_energy": 10.5,
      "error": 0.4
    },
    {
      "product": "C#CC1=C(C)CC(O)=C1",
      "barrier": 96.5,
      "reaction_energy": -10.3,
      "error": 2.0,
      "type": "[1,3] hydrogen shift"
    }
  ]
}

{
  "reactant": "O=C(F)C1=C=CCN=C1Br",
  "reactions_kcal_mol": [
    {
      "product": "C#C/C(C(=O)F)=C(/Br)N=C",
      "barrier": 23.3,
      "reaction_energy": -1.7,
      "error": 0.7,
      "type": "ring opening"
    },
    {
      "product": "O=C(F)C1=C(Br)N2CC=C12",
      "barrier": 55.6,
      "reaction_energy": 28.2,
      "error": 0.7,
      "type": "ring closure (ring of 4)"
    }
  ]
}